Easiest reactions found, calculated (gas phase, electronic energies; relative to separate molecules; closed-shell steps only; ±0.04 eV)

reaction, barrier, reaction energy (eV)
O=C(F)C1=NN(S)S1.OCC1C=C1S>>O[C@@](F)(OC[C@@H]1C=C1S)C1=NN(S)S1,1.75,-0.43